[1,3] hydrogen shift, calculated barrier and reaction energy (electronic energies, gas phase; closed-shell steps only)

(barrier, reaction energy; kJ/mol)
CCC(N)(F)/N=N/S → CCC(N)(F)NN=S: 124 ± 3, -1 ± 2
C=CC(C)C(O)=S → C=CC(C)C(=O)S: 124 ± 2, -8 ± 2
NS[C@@](F)(CP)O[C@H](N)S → NS[C@@](F)(CP)O[C@H]([NH3+])[S-]: 141 ± 3, 75 ± 3
NNC(=S)CN(N)CCS → N/N=C(/S)CN(N)CCS: 169 ± 3, 45 ± 3
CCC1=C=CN=C1OC → C/C=C1/C=CN=C1OC: 189 ± 9, -278 ± 9
CC(=O)NCN(C)N=O → C/C(O)=N\CN(C)N=O: 203 ± 3, 64 ± 3
CC#CN1CCC(=N)N1 → CC#CN1CCC(N)=N1: 204 ± 3, -38 ± 3
C/C=N\C=C(/C)C(C)S → CC=[N+]=C[C@@H](C)[C@H](C)[S-]: 215 ± 9, 184 ± 9
O=C1NCCC1OP → OC1=NCCC1OP: 220 ± 2, 50 ± 2
C=C(O)C(C)(O)C(=O)O → CC(=O)C(C)(O)C(=O)O: 249 ± 2, -65 ± 2
CC(O)OC/N=N/CN → CC(O)OCN/N=C/N: 257 ± 3, -41 ± 3
N=CC/C=C/O → N=CCCC=O: 259 ± 2, -40 ± 2
CCC1=C(N)OCSC1 → CCC1CSCOC1=N: 260 ± 3, -20 ± 3
CCC1=C([SiH3])NC1 → CCC1=C([SiH2-])[NH2+]C1: 261 ± 2, 178 ± 2
CC1=NSCN=C1 → C=C1C=NCSN1: 279 ± 2, 39 ± 2
C=NC(C)C(=C)C(=S)C(O)O → C=NC(C)C(=C)C(S)=C(O)O: 282 ± 9, -8 ± 3
CC(=O)NCN(C)N=O → C=C(O)NCN(C)N=O: 290 ± 3, 111 ± 3
S=CC1=CCCC=N1 → S=C=C1CCCC=N1: 293 ± 2, 24 ± 2
O/N=C(\F)C1CNP(O)C1 → ON/C(F)=C1/CNP(O)C1: 303 ± 3, 60 ± 3
C/C=C(/C)CC(=O)F → C/C=C(C)\C=C(\O)F: 315 ± 2, 90 ± 2
CNC(C)C(=O)C(C)=N → CN/C(C)=C(/O)C(C)=N: 322 ± 3, 16 ± 3
CC1(C)CN=C(CO)O1 → CC1(C)CN/C(=C/O)O1: 326 ± 3, 72 ± 3
CC(=O)OC(F)(Br)C#N → C=C(O)OC(F)(Br)C#N: 330 ± 3, 107 ± 3
C=N[C@@H](C)C(=C)[C@H](C)NN → C=N/C(C)=C(/C)C(C)NN: 346 ± 3, -10 ± 3
C[C@@H]1C(=O)O[C@@]1(Cl)C(=S)Cl → CC1=C(O)OC1(Cl)C(=S)Cl: 385 ± 3, 124 ± 3